Easiest reactions found, calculated (electronic energies, gas phase; products apart; closed-shell steps only; ±0.6 kcal/mol)

**C/C=C(\C)C(=C=CS)B(C)C**
1. CB(C)C1=C(C)C(C)/C1=C/S; barrier 30.6 kcal/mol, energy change -7.3 kcal/mol  (ring closure (ring of 4))
2. C/C=C(C)/C(=C/C=S)B(C)C; barrier 49.5 kcal/mol, energy change -15.8 kcal/mol  ([1,3] hydrogen shift)
3. C.CC=C=C(C#CS)B(C)C; barrier 98.4 kcal/mol, energy change +31.1 kcal/mol  (loss of methane)

---

**C=CS/C(C(=S)Cl)=C(/N)Cl**
1. C=CS/C(C(=N)Cl)=C(/S)Cl; barrier 9.6 kcal/mol, energy change +7.6 kcal/mol  ([1,5] hydrogen shift)
2. C/C=[S+]\C(C(=N)Cl)=C(/[S-])Cl; barrier 46.0 kcal/mol, energy change +19.9 kcal/mol  ([1,6] hydrogen shift)
3. N[C@]1(Cl)C2=C(Cl)SC[C@H]1S2; barrier 50.4 kcal/mol, energy change +34.3 kcal/mol

---

**CC=C=C=C(F)CN**
1. C/C=C/C#CF.C=N; barrier 57.7 kcal/mol, energy change +32.0 kcal/mol
2. CCC#C/C(F)=C/N; barrier 59.1 kcal/mol, energy change -14.1 kcal/mol  ([1,5] hydrogen shift)
3. CCC#CC1(F)CN1; barrier 62.6 kcal/mol, energy change +2.5 kcal/mol
4. C=CC#CC(F)CN; barrier 64.0 kcal/mol, energy change -7.0 kcal/mol  ([1,5] hydrogen shift)
5. CC=C=CC1(F)CN1; barrier 68.6 kcal/mol, energy change +0.4 kcal/mol
6. CC=C=C=C=CN.F; barrier 73.0 kcal/mol, energy change +16.0 kcal/mol  (loss of hydrogen fluoride)